Calculated reaction energies (electronic energies, gas phase; products apart; ±0.7 kcal/mol)

Start: C=NCCSC(F)NC#N

| product | reaction energy (kcal/mol) |
|---|---|
| C=NCCS/C=N/C#N.F | 4 |
| C=NCCS.N#C/N=C/F | 17 |
| C=NCCF.N#CNC=S | 14 |
| C=NCCN=C=N.FC=S | 23 |
| C=NCCSC(F)N=C=N | 4 |
| C=NC[C@H]1S[C@H](F)NC1=N | -19 |